Lowest calculated barriers found (gas phase, no zero-point energy; reactants and products apart; closed-shell steps only)

product, barrier, reaction energy (kcal/mol)

CN1CCC(=O)OC1
C[NH+]1CC=C([O-])OC1	60.0 ± 0.6	44.3 ± 0.6  (hydrogen shift)
CN(C=O)CCC=O	63.5 ± 0.6	1.2 ± 0.6
CN(CO)CC=C=O	75.1 ± 0.6	29.0 ± 0.6
CCC(=O)O/C=N/C	85.3 ± 2.1	-0.2 ± 0.6
O=C1CCN(CO)C1	88.0 ± 0.6	6.4 ± 0.6
C=NCCC(=O)OC	88.5 ± 0.6	6.9 ± 0.6
OC12CCN(CO1)C2	88.7 ± 0.6	11.9 ± 0.6

---

C[C@H]1NCC[C@@H]1F
CC1=CCCN1.F	59.4 ± 0.5	8.2 ± 0.5  (loss of hydrogen fluoride)
CC1C=CCN1.F	63.1 ± 0.5	14.4 ± 0.5  (loss of hydrogen fluoride)
C=CC(F)CCN	66.4 ± 0.5	13.7 ± 0.5
CC1[NH2+]CC[C-]1F	76.8 ± 0.5	71.5 ± 0.5  (hydrogen shift)
C[C@@H]1C[C@@H](F)CN1	85.0 ± 0.5	-0.5 ± 0.5

---

OC1CCB(C#CF)C1=S
OB(C#CF)CCC=C=S	37.3 ± 0.7	-22.8 ± 0.7
C=CC(O)C(=S)BC#CF	45.2 ± 0.7	24.6 ± 0.7
FC#CB1CCC(C=S)O1	62.8 ± 0.7	-30.2 ± 0.7
O/C=C/CB(C#CF)C=S	63.8 ± 0.7	19.3 ± 0.7
CCB(C#CF)C(=S)C=O	93.3 ± 0.7	7.6 ± 0.7

---

ClOC#CC1CC1
C=C(C)C#COCl	74.3 ± 2.1	-8.9 ± 0.5

---

C#CN/C=N/C.F/C(Cl)=C1\SN2SN12
C#C/N=C\N(C)[C@](F)(Cl)[C@@H]1SN2SN12	46.7 ± 1.0	-21.4 ± 1.0  (addition)

---

CSC1COC=NN1C
C/N=N/C=O.C=CSC	58.8 ± 0.7	29.3 ± 0.6  (retro-[4+2] cycloaddition)
C=S.CN1CCOC=N1	60.2 ± 0.6	27.0 ± 0.6
CSC1CO[C]NN1C	75.6 ± 0.6	36.3 ± 0.6  ([1,2] hydrogen shift)
C=NC(COC=N)SC	76.3 ± 0.6	-4.5 ± 0.6
CS[C@]12CO[C@H]1NN2C	93.2 ± 0.6	38.8 ± 0.6
C=NN(C)C(C=O)SC	94.3 ± 0.7	12.7 ± 0.6

---

C/C=C/C(C)CC(C)C
C/C=C\CC.C=C(C)C	61.7 ± 0.4	23.3 ± 0.4
CC[C@H]1[C@H](C)[C@H]1C(C)C	84.7 ± 2.0	6.3 ± 0.4
C[C@@H]1C[C@H](C)C[C@H](C)C1	100.8 ± 0.4	-21.7 ± 0.4

---

CNCOC(=O)NC
C/N=C(/O)OCNC	49.7 ± 0.6	20.5 ± 0.6  ([1,3] hydrogen shift)
CN=C=O.CNCO	59.2 ± 0.6	26.8 ± 0.6
C=N.CNC(=O)OC	89.7 ± 0.6	22.1 ± 0.6
CN(C)C(=O)OCN	99.3 ± 0.6	0.1 ± 0.6

---

CCC(C)=C(F)F
C/C=C(\C)C(F)F	84.1 ± 0.5	-5.8 ± 0.5  ([1,3] hydrogen shift)
CC1(C(F)F)CC1	85.3 ± 2.1	0.5 ± 0.5
CC1=C(F)C1C.F	112.5 ± 0.5	49.9 ± 0.5  (loss of hydrogen fluoride)
CCC1=C(F)C1.F	114.2 ± 0.5	52.1 ± 0.5  (loss of hydrogen fluoride)
CC/C(F)=C(\C)F	130.4 ± 0.5	2.6 ± 0.5

---

FC(S)=C=C1OCC=C1F
FC(=S)/C=C1/OCC=C1F	33.9 ± 0.7	-28.9 ± 0.7  ([1,3] hydrogen shift)
FC(=S)/C=C1\OCC=C1F	34.2 ± 0.7	-31.9 ± 0.7  ([1,3] hydrogen shift)
OC/C=C(/F)C#CC(F)=S	37.0 ± 0.7	3.0 ± 0.7
F.FC1=CCOC1=C=C=S	42.0 ± 0.7	-3.8 ± 0.7  (loss of hydrogen fluoride)
FC1=C(C2=C(F)S2)OCC1	55.7 ± 0.7	24.2 ± 0.7
F/C(S)=C\c1occc1F	70.0 ± 0.7	-30.2 ± 0.7  ([1,5] hydrogen shift)
FC#CC1=C(F)C(S)CO1	76.4 ± 0.7	19.4 ± 0.7  ([1,5] shift of a group)

---

CCCSC=S.CO/C(Br)=C\O
CCCSCSC(Br)(C=O)OC	25.8 ± 0.9	-20.0 ± 0.8  (addition)
CCCSC(S)O/C=C(/Br)OC	39.2 ± 0.9	-2.0 ± 0.8  (addition)

---

C[C@H]([SiH3])[C@H](C)CN
C[C@@H]1CN[SiH2][C@H]1C.[H][H]	49.4 ± 0.5	-1.5 ± 0.5  (loss of hydrogen)
CC(C)C(C)[SiH2]N	79.1 ± 0.5	-28.1 ± 0.5
C=CC(C)CN.[SiH4]	82.6 ± 0.5	28.7 ± 0.5
C=N.CCC(C)[SiH3]	106.4 ± 0.5	22.8 ± 0.5